Calculated reactions (electronic energies, gas phase; relative to separate molecules; machine-learned potential)

From C=COC.CC(=O)c1cccs1
→ CO[C@H]1C[C@]2(C(C)=O)C=C[C@H]1S2: activation energy 37.9 ± 0.8 kcal/mol  ([4+2] cycloaddition)
→ C=C(OC)C1(C(C)=O)C=CCS1: activation energy 67.0 ± 0.8 kcal/mol  (addition)

---

From C=COC.O=CCc1ccc(Cl)cc1
→ CO[C@H]1C[C@@]2(CC=O)C=C[C@]1(Cl)C=C2: activation energy 39.7 ± 1.0 kcal/mol  ([4+2] cycloaddition)
→ CO[C@H]1C[C@H]2C=C(CC=O)[C@@H]1C=C2Cl: activation energy 39.9 ± 1.0 kcal/mol  ([4+2] cycloaddition)

---

From C=COC.O=CC[SiH3]
→ COC(C)O/C=C\[SiH3]: activation energy 32.0 ± 0.6 kcal/mol  (addition)
→ COCCO/C=C/[SiH3]: activation energy 50.1 ± 0.6 kcal/mol  (addition)
→ COCCO/C=C\[SiH3]: activation energy 50.1 ± 0.6 kcal/mol  (addition)
→ COCC[SiH2]CC=O: activation energy 54.1 ± 0.6 kcal/mol  (addition)
→ COC1COCC[SiH2]1: activation energy 67.0 ± 0.6 kcal/mol

---

From C=COC.CC(C)=O
→ C=C(C)OC(C)OC: activation energy 37.2 ± 0.3 kcal/mol  (addition)
→ C=COC(C)(C)OC: activation energy 62.6 ± 0.3 kcal/mol
→ COC(C)CC(C)=O: activation energy 67.9 ± 0.3 kcal/mol
→ COC1COC1(C)C: activation energy 68.6 ± 0.3 kcal/mol  ([2+2] cycloaddition)
→ COC(C)(C)CC=O: activation energy 73.0 ± 0.3 kcal/mol

---

From C=COC.O=CCCCl
→ COC(C)O/C=C\CCl: activation energy 32.5 ± 0.7 kcal/mol  (addition)
→ COC(Cl)CCCC=O: activation energy 63.8 ± 0.6 kcal/mol
→ COC(CC=O)CCCl: activation energy 71.3 ± 0.6 kcal/mol

---

From C=COC.CC(=O)CF
→ COC(C)O/C(C)=C\F: activation energy 38.7 ± 0.7 kcal/mol  (addition)
→ C=C(CF)OC(C)OC: activation energy 40.1 ± 0.6 kcal/mol  (addition)
→ C=C(CF)OCCOC: activation energy 48.6 ± 0.6 kcal/mol  (addition)
→ COCCO/C(C)=C/F: activation energy 49.1 ± 0.7 kcal/mol  (addition)
→ COCCO/C(C)=C\F: activation energy 51.1 ± 0.7 kcal/mol  (addition)
→ CO/C=C/C(C)(O)CF: activation energy 59.5 ± 0.6 kcal/mol  (addition)
→ COC(CF)CC(C)=O: activation energy 61.2 ± 0.7 kcal/mol
→ COC(F)CCC(C)=O: activation energy 70.3 ± 0.7 kcal/mol
→ CO[C@H]1CO[C@@H](CF)C1: activation energy 74.5 ± 0.6 kcal/mol
→ C=COCC(C)(O)CF: activation energy 82.1 ± 0.6 kcal/mol  (addition)

---

From C=COC.CS(=O)(=O)CC=O
→ COC(C)O/C=C\S(C)(=O)=O: activation energy 31.8 ± 0.8 kcal/mol  (addition)
→ COC(C)OS(C)(=O)=CC=O: activation energy 35.7 ± 0.8 kcal/mol  (addition)

---

From C=COC.CSCC=O
→ COC(C)O/C=C\SC: activation energy 36.5 ± 0.6 kcal/mol  (addition)
→ COCCO/C=C\SC: activation energy 50.2 ± 0.6 kcal/mol  (addition)